Calculated reactions, lowest barriers found (gas phase, electronic energies; reactants and products apart; closed-shell steps only; from a machine-learned potential)

Reactions of C/N=C/C(N)=O.C=CC(=C)C
- C/N=C/C1(N)CC=C(C)CO1: barrier 167 ± 3 kJ/mol, ΔE -24 ± 3 kJ/mol  ([4+2] cycloaddition)
- C=N[C@@H](C(N)=O)[C@@H](C)C(=C)C: barrier 198 ± 9 kJ/mol, ΔE -79 ± 3 kJ/mol  (addition)

---

Reactions of C/N=C\OC(F)(F)F
- OC(F)(F)F.[C-]#[N+]C: barrier 165 ± 2 kJ/mol, ΔE +60 ± 2 kJ/mol

---

Reactions of CS/C=N\Cc1ccc(Cl)cc1
- C.S=C/N=C/c1ccc(Cl)cc1: barrier 276 ± 4 kJ/mol, ΔE +55 ± 4 kJ/mol  (loss of methane)

---

Reactions of C1=C(C2CCS2)C1
- SCCC=C1C=C1: barrier 206 ± 9 kJ/mol, ΔE +25 ± 2 kJ/mol
- S=CCC=C1CC1: barrier 212 ± 9 kJ/mol, ΔE -55 ± 2 kJ/mol
- C=C.S=CC1=CC1: barrier 230 ± 9 kJ/mol, ΔE +104 ± 2 kJ/mol  (retro-[2+2] cycloaddition)

---

Reactions of CNCOCNCN
- C=NCOCNC.N: barrier 225 ± 2 kJ/mol, ΔE +66 ± 2 kJ/mol  (loss of ammonia)
- C=N.CNCOCN: barrier 252 ± 2 kJ/mol, ΔE +72 ± 2 kJ/mol
- CNC=O.CNCN: barrier 260 ± 2 kJ/mol, ΔE -38 ± 2 kJ/mol

---

Reactions of CC(CO)C(=C=O)C#N
- CC1COC(O)=C1C#N: barrier 167 ± 3 kJ/mol, ΔE -58 ± 3 kJ/mol
- C[C@@H]1COC(=O)[C@@H]1C#N: barrier 200 ± 3 kJ/mol, ΔE -118 ± 3 kJ/mol
- C/C=C(\C#N)C=O.C=O: barrier 252 ± 3 kJ/mol, ΔE +72 ± 3 kJ/mol  (loss of formaldehyde)
- CC1COC(=N)C1=C=O: barrier 268 ± 3 kJ/mol, ΔE -25 ± 3 kJ/mol
- C=CCO.N=C=C=C=O: barrier 295 ± 3 kJ/mol, ΔE +184 ± 3 kJ/mol
- C=C(C)C(=C=O)C#N.O: barrier 296 ± 3 kJ/mol, ΔE +35 ± 3 kJ/mol  (loss of water)
- CC1COC(=O)C1=C=N: barrier 297 ± 3 kJ/mol, ΔE -35 ± 3 kJ/mol